Isomers by computed energy, kJ/mol (gas phase, no zero-point energy; best shapes found; machine-learned potential)

| isomer | energy |
|---|---|
| Br/C=C\C1CS1 | 0 |
| SCC=C=CBr | 70 ± 2 |
| C#CC(Br)CS | 72 ± 2 |

| isomer | energy |
|---|---|
| N/C(CCC=S)=N/O | 0 |
| C=CSN(O)C(=C)N | 118 ± 2 |
| C=C(N)N([O-])/[S+]=C\C | 201 ± 2 |

| isomer | energy |
|---|---|
| C=C1C=CC(C)(OC)C1 | 0 |
| COC1(C)C=CC(C)=C1 | 1 ± 2 |
| C=C(C)/C=C\C(=C)OC | 68 ± 2 |
| C=C(C)C=C=C(C)OC | 99 ± 2 |

| isomer | energy |
|---|---|
| N#CP1CC(=S)S1 | 0 |
| S=C=NP1CC1=S | 94 ± 2 |
| S=C1CP2=NC=2S1 | 162 ± 2 |
| [S+]#CCP1=NC=1[S-] | 255 ± 2 |

| isomer | energy |
|---|---|
| C=C/C=C\CO | 0 |
| C/C=C/C1CO1 | 42 ± 1 |
| C/C=C\C1CO1 | 48 ± 1 |
| CC=C=CCO | 49 ± 1 |

| isomer | energy |
|---|---|
| CC[C@H]1S[C@@H]1C | 0 |
| CC/C=C(/C)S | 13 ± 2 |
| C/C=C(\S)CC | 13 ± 2 |
| C/C=C/C(C)S | 19 ± 2 |
| CCC(C)C=S | 20 ± 2 |
| C/C=C\C(C)S | 25 ± 2 |
| C=CC(S)CC | 29 ± 2 |

| isomer | energy |
|---|---|
| C/C=C1/C=CCC1 | 0 |
| C/C=C1\C[C@H]2C[C@@H]12 | 142 ± 1 |
| C/C=C1/C[C@H]2C[C@@H]12 | 142 ± 1 |
| C=CCC=C=CC | 145 ± 1 |
| C#CC(C)CC=C | 149 ± 1 |
| CC#C[C@H]1C[C@H]1C | 151 ± 1 |
| C=CC1C=C1CC | 211 ± 1 |

| isomer | energy |
|---|---|
| CC1(NO)OC([O-])=C=C1N=[NH2+] | 0 |
| C/C(NO)=C1\N(N)C12OC2=O | 64 ± 9 |
| CC1(NO)OC(=O)C2=C1N2N | 133 ± 9 |
| C[C@]1(NO)OC(=O)[C@]23[NH2+]N2[C-]13 | 176 ± 9 |

| isomer | energy |
|---|---|
| C#C[C@]12CCO[C@@]1(C=O)CC2 | 0 |
| C#CC1(CC)CCOC1=C=O | 47 ± 2 |
| CCC1=C=COC#COCC1 | 241 ± 2 |

| isomer | energy |
|---|---|
| C=C/C(=C\CO)ON=O | 0 |
| O=[N+]([O-])CC=C=CCO | 49 ± 3 |
| O=NOCC=C=CCO | 61 ± 3 |
| C#CC(CO)O[N+](=C)[O-] | 159 ± 3 |